Calculated relative energies of isomers, kcal/mol (gas phase, no zero-point energy; best shapes found; ±0.6 kcal/mol)

C=C=C(Br)CC[SiH2]Br < C=C1[SiH2]CCC1(Br)Br < [SiH3]C1=CCCC1(Br)Br < C#CC(Br)(C[SiH3])CBr ≈ [SiH3]CCC(Br)=C=CBr < C#CC(Br)(Br)CC[SiH3]
0.0, 2.1, 4.4, 38.2, 38.2, 42.6

C=C/C=C/CC(C)CC < C/C=C\[C@H]1C[C@@]1(C)CC < C/C=C\[C@H]1C[C@]1(C)CC < CC[C@H](C)C[C@H]1C=CC1
0.0, 6.7, 7.0, 12.7